Isomers by computed energy, kJ/mol (gas phase, no zero-point energy; best shapes found; ±3 kJ/mol)

| isomer | energy |
|---|---|
| C[C@@H]1O[C@@H]2CO[C@@]1(F)C[C@@H]2Br | 0 |
| C[C@@H]1O[C@H](CO)[C@@H](Br)C=C1F | 38 |
| C/C=C(/F)CC(Br)C(=O)CO | 45 |
| C/C=C(\F)[C@@H](CO)[C@H](Br)C=O | 68 |
| C=C/C(F)=C\[C@H](Br)[C@H](O)CO | 93 |
| CC(O)/C(F)=C\C(Br)=C\CO | 109 |

| isomer | energy |
|---|---|
| O=C(F)C/N=C\Cl | 0 |
| FC1(Cl)CN=CO1 | 11 |
| O=C(Cl)C/N=C\F | 19 |
| O=CN/C=C(/F)Cl | 31 |
| O=C/N=C\C(F)Cl | 74 |
| [C-]#[N+]CC(O)(F)Cl | 81 |
| O=CN1CC1(F)Cl | 113 |

| isomer | energy |
|---|---|
| CC(SN)C(C)(C)C(N)=O | 0 |
| CCC(C)(C)C(=O)NSN | 28 |
| CC(SN)C(C)(C)C(=N)O | 61 |

| isomer | energy |
|---|---|
| CC1=CC[C@@H]([C@H](C)F)[C@H]1O | 0 |
| C[C@H](F)[C@@H]1CC[C@]2(C)O[C@H]12 | 33 |
| C/C(C=O)=C/CCC(C)F | 36 |
| C/C=C/C[C@H](C=O)[C@H](C)F | 54 |
| C[C@H](F)[C@@H]1C[C@H]2[C@H](C)[C@@]12O | 127 |

| isomer | energy |
|---|---|
| C/C=C(/C)CCC#N | 0 |
| C=C(CC)CCC#N | 7 |
| C=C(CC)C(C)C#N | 7 |
| C=C1CCC(=N)C1C | 8 |
| C=C1CC=C(N)C1C | 17 |
| C[C@@]12CCC(=N)[C@@H]1C2 | 22 |
| C=CC(=C)CCC=N | 86 |

| isomer | energy |
|---|---|
| CC1(C)CC(F)CC1=O | 0 |
| CC1(C)CCC(F)C1=O | 22 |
| CC1(C)CCC(F)=C1O | 59 |
| CC(C)=CCC(F)C=O | 107 |
| C=CC(F)C(O)=C(C)C | 133 |
| C=CC(C)(C)/C(O)=C\F | 166 |
| CC1(C)C[C@@H]2[C@H](F)[C@@]21O | 190 |